Calculated reaction path (gas phase, electronic energies; ±0.7 kcal/mol)

C=C1C=CSC(C)=N1 → C=C=CC=S.CC#N (retro-[4+2] cycloaddition)

Start (Å)
C -0.766 0.830 -2.290
C -0.621 0.325 -1.052
C -1.761 -0.146 -0.281
C -1.685 -0.633 0.963
S -0.200 -0.786 1.858
C 0.939 -0.161 0.654
C 2.349 -0.160 1.161
N 0.680 0.268 -0.516
H 0.097 1.177 -2.837
H -1.742 0.898 -2.745
H -2.732 -0.090 -0.754
H -2.561 -0.968 1.499
H 3.015 0.114 0.350
H 2.619 -1.143 1.546
H 2.451 0.556 1.975

Saddle point (Å), 58.1 kcal/mol above the start
C -0.930 1.740 -1.694
C -1.081 0.615 -1.040
C -1.857 -0.300 -0.384
C -1.622 -0.655 0.944
S -0.412 -0.015 1.888
C 1.281 -0.321 0.033
C 2.402 -0.673 0.916
N 0.796 -0.106 -1.018
H -0.010 1.986 -2.199
H -1.752 2.442 -1.706
H -2.544 -0.897 -0.973
H -2.217 -1.468 1.348
H 3.303 -0.795 0.319
H 2.178 -1.592 1.448
H 2.547 0.119 1.647

Product (Å), 39.6 kcal/mol from the start
C -1.193 1.709 -1.324
C -1.641 0.657 -0.705
C -2.088 -0.418 -0.081
C -1.669 -0.814 1.253
S -0.578 -0.077 2.208
C 1.984 -0.269 -0.818
C 2.569 -0.497 0.497
N 1.526 -0.082 -1.863
H -0.303 1.631 -1.936
H -1.692 2.663 -1.227
H -2.810 -1.052 -0.583
H -2.161 -1.711 1.624
H 3.639 -0.664 0.399
H 2.108 -1.365 0.960
H 2.391 0.370 1.127

Changing bonds at start, saddle and product (Å; atoms numbered as listed): C2-N8 1.41, 2.01, 3.45; S5-C6 1.77, 2.53, 3.97


C[C@](N)(/C=C/N)[C@@H](S)Br → Br.CC(N)(C=S)/C=C/N (loss of hydrogen bromide)

Start (Å)
C 0.935 1.651 -0.678
C 0.590 0.267 -0.135
N 1.752 -0.597 -0.373
C -0.533 -0.336 -0.940
C -1.629 -0.950 -0.488
N -2.644 -1.459 -1.296
C 0.266 0.325 1.378
S 1.710 0.866 2.322
Br -1.272 1.477 1.802
H 1.160 1.560 -1.738
H 0.107 2.341 -0.543
H 1.813 2.061 -0.177
H 2.569 -0.263 0.122
H 1.561 -1.539 -0.053
H -0.363 -0.287 -2.011
H -1.849 -1.017 0.569
H -3.135 -2.244 -0.906
H -2.375 -1.626 -2.251
H -0.034 -0.659 1.729
H 1.163 0.647 3.522

Saddle point (Å), 31.0 kcal/mol above the start
C 1.235 1.472 -0.773
C 0.748 0.130 -0.242
N 1.846 -0.852 -0.379
C -0.423 -0.386 -1.023
C -1.684 -0.457 -0.575
N -2.772 -0.827 -1.335
C 0.547 0.108 1.240
S 1.292 1.216 2.242
Br -1.772 0.181 2.984
H 1.401 1.382 -1.844
H 0.484 2.239 -0.594
H 2.176 1.776 -0.309
H 2.661 -0.607 0.170
H 1.540 -1.788 -0.144
H -0.174 -0.655 -2.044
H -1.931 -0.167 0.441
H -3.560 -1.176 -0.819
H -2.588 -1.333 -2.183
H 0.082 -0.755 1.696
H 0.688 0.718 3.350

Product (Å), 9.4 kcal/mol from the start
C 1.530 1.298 -0.844
C 0.831 0.069 -0.284
N 1.780 -1.058 -0.345
C -0.364 -0.301 -1.121
C -1.637 -0.091 -0.769
N -2.743 -0.295 -1.586
C 0.429 0.216 1.164
S 0.747 1.445 2.165
Br -1.180 -0.813 4.327
H 1.779 1.114 -1.887
H 0.881 2.168 -0.778
H 2.446 1.510 -0.293
H 2.586 -0.868 0.239
H 1.345 -1.910 -0.010
H -0.122 -0.725 -2.091
H -1.882 0.342 0.194
H -3.579 -0.573 -1.100
H -2.571 -0.872 -2.392
H -0.092 -0.661 1.553
H -0.389 0.226 3.710

Changing bonds at start, saddle and product (Å; atoms numbered as listed): C7-Br9 1.97, 2.90, 3.69; S8-H20 1.34, 1.36, 2.27; Br9-H20 3.09, 2.54, 1.44


C[C@H]1N[C@H](O)[C@H](C)C(=O)S1 → C/C=C(\O)SC(C)NC=O

Start (Å)
C 1.601 -1.345 1.499
C 0.933 0.022 1.547
N 1.240 0.834 0.381
C 0.233 1.022 -0.637
O -0.613 2.135 -0.387
C -0.573 -0.260 -0.876
C -1.353 -0.188 -2.178
C -1.509 -0.512 0.294
O -2.655 -0.862 0.182
S -0.862 -0.156 1.917
H 1.219 -1.950 0.680
H 2.673 -1.209 1.354
H 1.428 -1.883 2.429
H 1.301 0.548 2.428
H 1.576 1.745 0.660
H 0.737 1.286 -1.566
H -1.053 1.988 0.459
H 0.135 -1.092 -0.911
H -1.993 0.692 -2.184
H -0.663 -0.125 -3.018
H -1.980 -1.067 -2.301

Saddle point (Å), 36.5 kcal/mol above the start
C 2.037 -0.865 1.067
C 1.034 0.112 1.639
N 0.788 1.238 0.771
C 0.400 1.033 -0.517
O -0.454 1.868 -1.024
C -0.986 -0.870 -0.625
C -1.543 -0.651 -1.997
C -1.429 -0.179 0.488
O -2.131 0.879 0.458
S -0.623 -0.659 2.042
H 1.677 -1.320 0.147
H 2.980 -0.356 0.866
H 2.211 -1.661 1.785
H 1.394 0.501 2.589
H 0.193 1.933 1.209
H 1.045 0.474 -1.180
H -1.327 1.706 -0.434
H -0.387 -1.752 -0.451
H -2.299 0.127 -1.989
H -0.767 -0.364 -2.710
H -1.994 -1.573 -2.364

Product (Å), 12.8 kcal/mol from the start
C 2.130 -0.726 1.011
C 1.120 0.228 1.616
N 0.898 1.408 0.815
C 0.854 1.381 -0.546
O 0.179 2.147 -1.213
C -1.274 -1.137 -0.599
C -1.954 -0.886 -1.905
C -1.294 -0.283 0.433
O -1.917 0.937 0.402
S -0.490 -0.642 1.961
H 1.739 -1.205 0.116
H 3.052 -0.200 0.763
H 2.353 -1.506 1.733
H 1.462 0.548 2.599
H 0.228 2.057 1.204
H 1.505 0.631 -1.004
H -1.660 1.402 -0.409
H -0.731 -2.062 -0.459
H -2.733 -0.132 -1.806
H -1.243 -0.536 -2.658
H -2.406 -1.801 -2.281

Bond lengths, start to saddle to product (Å; atoms in order): C4-C6 1.53, 2.36, 3.30; O5-H17 0.96, 1.07, 2.14; O9-H17 3.28, 1.46, 0.97